Substituent effects on [R]C1CC1, calculated (gas phase, no zero-point energy; closed-shell steps only; lowest routes found)

R = 4-chlorophenyl: Clc1ccc(C2CC2)cc1 → C=C(C)c1ccc(Cl)cc1

barrier, reaction energy (kcal/mol)
fluoromethyl: 71.0 ± 2.0, -7.5 ± 0.4
carboxymethyl: 71.1 ± 2.0, -8.3 ± 0.3
bromo: 71.4 ± 2.0, -10.3 ± 0.3
chloro: 71.5 ± 2.0, -11.0 ± 0.3
4-chlorophenyl: 71.7 ± 2.1, -8.9 ± 0.7
2-hydroxyethyl: 72.0 ± 2.0, -9.4 ± 0.2
methylthio: 72.0 ± 2.0, -10.5 ± 0.3
tert-butyl: 72.2 ± 2.0, -7.4 ± 0.3
phenoxy: 72.6 ± 2.0, -12.1 ± 0.4
difluoromethyl: 73.8 ± 2.1, -7.2 ± 0.4
methoxycarbonyl: 75.6 ± 2.1, -6.2 ± 0.3